Loss of propene, calculated (gas phase, electronic energies; products apart; closed-shell steps only)

(barrier, reaction energy; kcal/mol)
CC(C)OC(Cl)=C=CS → C=CC.O=C(Cl)/C=C\S: 36.7 ± 0.6, -19.6 ± 0.6
CCCSC=S → C=CC.S=CS: 48.8 ± 0.4, 26.8 ± 0.4
CC/C=C\SC(C)C → C=CC.CCCC=S: 50.1 ± 0.6, 24.8 ± 0.6
C=CC([SiH3])C(C)C → C/C=C/[SiH3].C=CC: 57.0 ± 0.5, 20.7 ± 0.5
C/C=C/C(C)(C#CF)C(C)C → C=CC.CC/C=C(/C)C#CF: 57.5 ± 0.8, 21.1 ± 0.8
C/C=C/C(C)(C#CF)C(C)C → C=CC.CC/C=C(\C)C#CF: 60.0 ± 0.8, 22.7 ± 0.8
C=C(C)C(O)(Cl)CCC → C=CC.CC(C)=C(O)Cl: 61.5 ± 0.6, 25.5 ± 0.6
CCC#CC(=O)CCCC → C=C(O)C#CCC.C=CC: 61.8 ± 0.4, 33.3 ± 0.4
CC(C)=CCC(C)C → C=CC.C=CC(C)C: 62.9 ± 0.3, 27.6 ± 0.3
C=N/C(=C\Br)C(C)C → C=CC.CN=C=CBr: 63.4 ± 0.6, 35.4 ± 0.6
CC(C)N(C)C(=O)CN → C/N=C(\O)CN.C=CC: 68.4 ± 0.6, 34.6 ± 0.6
CC(C)N(C)C(=O)CN → C=CC.CNC(=O)CN: 81.8 ± 0.6, 17.2 ± 0.6